Calculated reactions, lowest barriers found (gas phase, no zero-point energy; products apart, ions in contact; closed-shell steps only)

# C[C@@H]1SC[C@H](O)[C@H]1CCl
  C=C1[C@H](C)SC[C@@H]1O.Cl   barrier 265 ± 3 kJ/mol   energy change 79 ± 3 kJ/mol  (loss of hydrogen chloride)
  C[C@H]1C[C@H](Cl)[C@@H](O)CS1   barrier 276 ± 3 kJ/mol   energy change -25 ± 3 kJ/mol
  CC1SCC=C1CCl.O   barrier 287 ± 3 kJ/mol   energy change 54 ± 3 kJ/mol  (loss of water)
  C=C1C(O)C[SH+]C1C.[Cl-]   barrier 300 ± 3 kJ/mol   energy change 165 ± 3 kJ/mol  (loss of chloride)
  C[C@@H]1SC=C[C@H]1CCl.O   barrier 309 ± 3 kJ/mol   energy change 43 ± 3 kJ/mol  (loss of water)
  CS[C@@H](C)[C@@H](C=O)CCl   barrier 380 ± 3 kJ/mol   energy change 56 ± 3 kJ/mol
  CC(CCCl)SCC=O   barrier 388 ± 3 kJ/mol   energy change 47 ± 3 kJ/mol


# C[C@@]12C=C[C@@H]1O2
  CC1=C[C@@H]2O[C@H]12   barrier 75 ± 1 kJ/mol   energy change 2 ± 1 kJ/mol  ([1,3] shift of a group)
  Cc1ccco1   barrier 149 ± 9 kJ/mol   energy change -275 ± 1 kJ/mol  (ring opening)
  CC1=CCC1=O   barrier 173 ± 8 kJ/mol   energy change -196 ± 1 kJ/mol


# O=C(Cl)C(F)Cl
  Cl.O=C=C(F)Cl   barrier 266 ± 2 kJ/mol   energy change 179 ± 2 kJ/mol  (loss of hydrogen chloride)
  FC1OC1(Cl)Cl   barrier 277 ± 2 kJ/mol   energy change 111 ± 2 kJ/mol
  O=C(F)C(Cl)Cl   barrier 294 ± 2 kJ/mol   energy change -21 ± 2 kJ/mol
  F[C@@]1(Cl)O[C@@H]1Cl   barrier 299 ± 2 kJ/mol   energy change 104 ± 2 kJ/mol
  O/C(Cl)=C(/F)Cl   barrier 328 ± 2 kJ/mol   energy change 81 ± 2 kJ/mol  ([1,3] hydrogen shift)
  FC(Cl)Cl.[C-]#[O+]   barrier 364 ± 2 kJ/mol   energy change 29 ± 2 kJ/mol  (loss of carbon monoxide)